Computed reactions, easiest found (electronic energies, gas phase; products apart; machine-learned potential, ±0.03 eV)

# CNOC(=S)/C(C)=N\O

| product | reaction energy (eV) | barrier (eV) |
|---|---|---|
| C/C(=N/O)C(=O)S.C=N | -0.85 | 1.42 |
| CNO.Cc1[c-][s+]on1 | 1.76 | 2.21 |
| CC(=C=S)N=O.CNO | 1.82 | 2.24 |
| C/C(=N/O)C(O)=S.C=N | -0.79 | 2.25 |